Computed reactions and their energies (gas phase, no zero-point energy; products apart; closed-shell steps only; machine-learned potential, ±0.5 kcal/mol)

reactant: C[C:1]1=[C:4](Cl)[C:3](=N)[O:2]1
product: C[C:1]#[C:4]Cl.N=[C:3]=[O:2]
bonds: broken C1–O2, C3–C4
reaction energy: 3.5 kcal/mol